Lowest calculated barriers found (gas phase, no zero-point energy; reactants and products apart; closed-shell steps only; from a machine-learned potential)

{"reactant": "CCCC(C)(C)NO", "reactions_kcal_mol": [{"product": "CCCC(C)(C)[NH2+][O-]", "barrier": 48, "reaction_energy": 18, "error": 1, "type": "[1,2] hydrogen shift"}, {"product": "CCCNC(C)(C)O", "barrier": 79, "reaction_energy": -32, "error": 1}, {"product": "C.CCC/C(C)=N\\O", "barrier": 88, "reaction_energy": 5, "error": 2, "type": "loss of methane"}, {"product": "C.CCC/C(C)=N/O", "barrier": 89, "reaction_energy": 5, "error": 2, "type": "loss of methane"}, {"product": "CC(C)=NO.CCC", "barrier": 97, "reaction_energy": 7, "error": 1}]}

* * *

{"reactant": "C[C@@]1(Cl)OC(=O)C[C@H]1O", "reactions_kcal_mol": [{"product": "CC(=O)C(O)CC(=O)Cl", "barrier": 39, "reaction_energy": 9, "error": 1}, {"product": "C=C1OC(=O)CC1O.Cl", "barrier": 46, "reaction_energy": 21, "error": 1, "type": "loss of hydrogen chloride"}, {"product": "C=C(O)OC(C)(Cl)C=O", "barrier": 62, "reaction_energy": 37, "error": 1}, {"product": "CC1(Cl)C=CC(=O)O1.O", "barrier": 64, "reaction_energy": 12, "error": 1, "type": "loss of water"}, {"product": "C[C@](O)(Cl)[C@H]1CC(=O)O1", "barrier": 65, "reaction_energy": 12, "error": 1}, {"product": "C=C(Cl)C(O)CC(=O)O", "barrier": 73, "reaction_energy": 11, "error": 1}, {"product": "C[C@@]1(Cl)OC(O)=C[C@H]1O", "barrier": 78, "reaction_energy": 21, "error": 1, "type": "[1,3] hydrogen shift"}]}

* * *

{"reactant": "CC(F)OSO.CCPON", "reactions_kcal_mol": [{"product": "CC.CC(F)OSOPON", "barrier": 60, "reaction_energy": -11, "error": 1}]}